Easiest reactions found, calculated (gas phase, no zero-point energy; relative to separate molecules; products apart, ions in contact; closed-shell steps only; machine-learned potential)

CC1(C)S[C@H]2C[SiH2][C@]1(N)NO2
→ CC1(C)SC(ON)C[SiH2]C1=N: Ea = 2.35 ± 0.03 eV; reaction energy 0.19 ± 0.03 eV
→ CC1(C)S[C@H]2C[SiH-][C@]1([NH3+])NO2: Ea = 2.60 ± 0.03 eV; reaction energy 2.16 ± 0.03 eV
→ CC(C)(S)C1(N)NOC=C[SiH2]1: Ea = 2.76 ± 0.03 eV; reaction energy 0.44 ± 0.03 eV
→ CC1(C)S[C]C[SiH2]C1(N)NO: Ea = 3.61 ± 0.04 eV; reaction energy 2.16 ± 0.03 eV

---

C#C[Si](C)(N)CC
→ C=C.C=C=[Si](C)N: Ea = 2.76 ± 0.02 eV; reaction energy 2.61 ± 0.02 eV
→ C#C[Si](C)([NH3+])[CH-]C: Ea = 3.05 ± 0.02 eV; reaction energy 2.52 ± 0.02 eV
→ C#C.CC[Si](C)=N: Ea = 3.38 ± 0.02 eV; reaction energy 2.68 ± 0.02 eV
→ C[Si]1(N)C=CCC1: Ea = 3.47 ± 0.09 eV; reaction energy -0.95 ± 0.02 eV
→ C#C[Si](C)=N.CC: Ea = 3.55 ± 0.02 eV; reaction energy 2.19 ± 0.02 eV
→ C.C#C[Si](=N)CC: Ea = 3.60 ± 0.02 eV; reaction energy 2.20 ± 0.02 eV
→ C=C1N[Si]1(C)CC: Ea = 3.91 ± 0.02 eV; reaction energy 1.06 ± 0.02 eV

---

C#COC/C=C(/C)CO
→ C=CC(C)(C=C=O)CO: Ea = 0.76 ± 0.02 eV; reaction energy -1.72 ± 0.02 eV
→ C#COCCC1(C)CO1: Ea = 2.82 ± 0.02 eV; reaction energy 0.30 ± 0.02 eV
→ C#CO/C=C/C(=C)C.O: Ea = 3.45 ± 0.02 eV; reaction energy 0.31 ± 0.02 eV

---

CC(=O)C[Si](C)(C)Cl.[CH2-][S+](C)C
→ C/C([O-])=C/[Si](C)(C)Cl.C[S+](C)C: Ea = 0.46 ± 0.04 eV; reaction energy -0.23 ± 0.04 eV

---

C=CC(=O)COC.[CH2-][S+](C)C
→ COC/C([O-])=C/CC[S+](C)C: Ea = 0.25 ± 0.03 eV; reaction energy -1.06 ± 0.03 eV

---

C=C1CSP1C.O=COC#CO
→ CP1SCC1CC(=C=O)OC=O: Ea = 0.56 ± 0.04 eV; reaction energy -2.73 ± 0.04 eV
→ CP1SCC1(C)C(=C=O)OC=O: Ea = 0.58 ± 0.04 eV; reaction energy -2.76 ± 0.04 eV
→ CP1SC=C1C/C(O)=C/OC=O: Ea = 1.25 ± 0.04 eV; reaction energy -3.04 ± 0.04 eV
→ CC1=CSP1C.O=C=COC=O: Ea = 1.33 ± 0.04 eV; reaction energy -1.83 ± 0.04 eV
→ CP1SC=C1COCOC#CO: Ea = 2.22 ± 0.04 eV; reaction energy 0.10 ± 0.04 eV